Easiest reactions found, calculated (electronic energies, gas phase; reactants and products apart; closed-shell steps only; from a machine-learned potential)

C=CN(C)C.O=CC(=O)O
  CC(OC(=O)C=O)N(C)C   Ea = 0.29 ± 0.03 eV, ΔE = -0.75 ± 0.03 eV  (addition)
  CC(OC(O)=C=O)N(C)C   Ea = 1.90 ± 0.03 eV, ΔE = 0.89 ± 0.03 eV  (addition)
  CN(C)CCOC(=O)C=O   Ea = 1.96 ± 0.03 eV, ΔE = -0.42 ± 0.03 eV  (addition)
  CC(C(=O)C(=O)O)N(C)C   Ea = 2.41 ± 0.03 eV, ΔE = -1.07 ± 0.03 eV  (addition)

CC1=CB1CN.N=C/C=C\ON
  CC1=C(C(/C=C\N)ON)B1CN   Ea = 1.78 ± 0.04 eV, ΔE = -1.03 ± 0.04 eV  (addition)

O=C=NC1C=CCO1
  N#COC1C=COC1   Ea = 1.56 ± 0.02 eV, ΔE = 1.03 ± 0.02 eV  ([3,3] sigmatropic shift)
  O=CN1[C@@H]2C=CO[C@@H]21   Ea = 2.60 ± 0.03 eV, ΔE = 1.21 ± 0.02 eV
  C=CCC(=O)N=C=O   Ea = 2.83 ± 0.02 eV, ΔE = -0.46 ± 0.02 eV
  C=CC(C=O)N=C=O   Ea = 2.83 ± 0.02 eV, ΔE = 0.14 ± 0.02 eV
  O=C1N[C@@H]2OC=C[C@H]12   Ea = 3.65 ± 0.02 eV, ΔE = 0.08 ± 0.02 eV

C/C(N)=C(\Cl)C(C)C(C)(C)C
  C.CC(=N)/C(Cl)=C\C(C)(C)C   Ea = 3.24 ± 0.03 eV, ΔE = 0.83 ± 0.03 eV  (loss of methane)
  C/C(N)=C\Cl.C=CC(C)(C)C   Ea = 4.79 ± 0.03 eV, ΔE = 1.08 ± 0.03 eV

C#[N+][O-].c1coc(-c2cccs2)c1
  [O-]/N=C\C1C=CC(c2ccco2)=[S+]1   Ea = 0.79 ± 0.04 eV, ΔE = 0.45 ± 0.10 eV  (addition)
  C1=C[C@@H]2ON=C[C@]2(c2cccs2)O1   Ea = 0.81 ± 0.04 eV, ΔE = -1.15 ± 0.04 eV  ([3+2] cycloaddition)
  C#N.O=S1C=CC=C1c1ccco1   Ea = 2.30 ± 0.04 eV, ΔE = -0.60 ± 0.04 eV  (substitution at oxygen)
  C#N.Oc1ccoc1-c1cccs1   Ea = 2.80 ± 0.04 eV, ΔE = -2.06 ± 0.04 eV
  C#N.O=C/C=C\C(=O)c1cccs1   Ea = 3.32 ± 0.04 eV, ΔE = -1.80 ± 0.04 eV

O=COO.O=CS
  OOC(O)OC=S   Ea = 0.81 ± 0.02 eV, ΔE = 0.15 ± 0.02 eV  (addition)
  O=CSC(O)OO   Ea = 1.18 ± 0.02 eV, ΔE = 0.06 ± 0.02 eV  (addition)
  O[C@@H]1OO[C@@H](S)O1   Ea = 1.49 ± 0.02 eV, ΔE = -0.04 ± 0.02 eV
  O=COOC=O.S   Ea = 1.77 ± 0.02 eV, ΔE = -0.15 ± 0.02 eV

C=NC[C@@H](F)[C@H](S)NC
  C=NC[C@@H](F)[C@H]([S-])[NH2+]C   Ea = 1.05 ± 0.03 eV, ΔE = 0.38 ± 0.03 eV  ([1,3] hydrogen shift)
  CN[C@H]1SCNC[C@H]1F   Ea = 1.64 ± 0.03 eV, ΔE = -0.56 ± 0.03 eV
  C=NCC(F)/C=N/C.S   Ea = 1.88 ± 0.03 eV, ΔE = 0.66 ± 0.03 eV  (loss of hydrogen sulfide)
  CN1CNC[C@@H](F)[C@@H]1S   Ea = 2.08 ± 0.03 eV, ΔE = -0.66 ± 0.03 eV
  C=NC[C@H](S)[C@@H](F)NC   Ea = 2.23 ± 0.03 eV, ΔE = -0.27 ± 0.03 eV
  C=NC/C=C(/S)NC.F   Ea = 2.82 ± 0.03 eV, ΔE = 0.45 ± 0.03 eV  (loss of hydrogen fluoride)
  C=N/C=C/C(S)NC.F   Ea = 2.84 ± 0.03 eV, ΔE = 0.52 ± 0.03 eV  (loss of hydrogen fluoride)
  C=NCCF.CNC=S   Ea = 3.38 ± 0.03 eV, ΔE = 0.26 ± 0.03 eV

C[Si](C)(C)C=O.c1c[nH]cn1
  C[Si](C)(C)[C@@H](O)[C@H]1C=NC=N1   Ea = 1.37 ± 0.03 eV, ΔE = -0.20 ± 0.03 eV  (addition)
  C[Si](C)(C)[C@@H](O)[C@@H]1C=NC=N1   Ea = 1.52 ± 0.03 eV, ΔE = -0.18 ± 0.03 eV  (addition)
  C[Si](C)(C=O)CC1N=CCN1   Ea = 2.98 ± 0.03 eV, ΔE = 0.16 ± 0.03 eV  (addition)
  C[Si](C)(C)[C@@H](O)[C@@H]1N=C=CN1   Ea = 3.35 ± 0.03 eV, ΔE = 2.38 ± 0.03 eV  (addition)